[1,3] shift of a group, calculated (electronic energies, gas phase; closed-shell steps only; from a machine-learned potential)

reaction energy, barrier in kcal/mol
- CC(C)=C(C)NO → CC(=N)C(C)(C)O: -45.2 ± 0.5, 41.9 ± 0.5
- C=CC#CPC → C=CC(C)=C=P: -1.3 ± 0.4, 71.2 ± 2.0
- CC/N=C/C(=O)SC → CC/N=C/C(=S)OC: 14.3 ± 0.6, 65.5 ± 0.6
- N#CC1=C(S)SCCCS1 → N#CC1(C(=S)S)CCCS1: -2.5 ± 0.7, 67.0 ± 2.1
- CSCc1cccc(N[N+](=O)[O-])c1 → CSCc1cccc(O[N+](=N)[O-])c1: 13.9 ± 0.9, 63.2 ± 0.9
- C/C=C1\N=CCN1O → CC(O)C1=NCC=N1: -45.5 ± 0.6, 40.2 ± 0.6